[1,3] hydrogen shift, calculated (gas phase, electronic energies; closed-shell steps only; ±0.03 eV)

(barrier, reaction energy; eV)
CCC1=CCCS1(=O)=O | CCC1=CCC=S1(=O)O | 2.80 | 1.92
COCC(=O)N(C)CS | COCC(=O)[NH+](C)C[S-] | 1.89 | 1.42
CC(=O)N(C)CS(C)=O | [CH2-][S+](O)CN(C)C(C)=O | 2.23 | 1.22
CC(=O)N(C)CCCO | C=C(O)N(C)CCCO | 2.80 | 1.14
CN(C)C(=O)C[Si](C)(C)C | CN(C)/C(O)=C/[Si](C)(C)C | 2.49 | 0.93
CN(CCCO)C(=O)CS | CN(CCCO)/C(O)=C\S | 2.68 | 1.18
CN(C)C(=O)CC(F)F | CN(C)/C(O)=C/C(F)F | 2.59 | 0.90
CN(C[SiH3])C(=O)CB(O)O | C[NH+](C[SiH2-])C(=O)CB(O)O | 2.97 | 2.73
CC(=O)CC(=O)N(C)C | C/C(O)=C/C(=O)N(C)C | 2.77 | -0.10
CC(=O)N(C)CCCO | C=C([O-])[NH+](C)CCCO | 3.18 | 1.79
CC(=O)N(C)CCl | C=C(O)N(C)CCl | 2.89 | 0.96
C#CCCN(C)C(=O)CS(C)=O | C#CCCN(C)C(=O)C[S+]([CH2-])O | 2.33 | 1.37
CC(=O)N(C)CCC#N | C=C([O-])[NH+](C)CCC#N | 3.19 | 1.71
CC(=O)CC(=O)N(C)C[SiH3] | C/C(O)=C/C(=O)N(C)C[SiH3] | 2.78 | -0.08
CN(C)C(=O)CC(N)=O | CN(C)C(=O)/C=C(\[NH3+])[O-] | 3.02 | 1.07